Calculated barriers (electronic energies, gas phase; relative to separate molecules; ±0.8 kcal/mol)

# CB1CC(=O)C1.CC(=O)P(C)O
  CB1C=C(OC(C)(O)P(C)O)C1   barrier 27.0 kcal/mol  (addition)
  C=C(OC1(O)CB(C)C1)P(C)O   barrier 33.1 kcal/mol  (addition)
  CB(C)CC(=O)CC(=O)P(C)O   barrier 71.9 kcal/mol